Calculated reactions (gas phase, no zero-point energy; relative to separate molecules; from a machine-learned potential)

Start: C/N=C/P(C)C.C=CO

| product | barrier (kcal/mol) | kind |
|---|---|---|
| CNC(CC=O)P(C)C | 15.9 ± 0.6 | addition |
| C=COP(C)C.C=NC | 74.8 ± 0.7 |  |

Start: CC(=O)CCCCN=[N+]=[N-]

| product | barrier (kcal/mol) | kind |
|---|---|---|
| C=NCCCC(C)=O.N#N | 41.8 ± 2.1 | loss of nitrogen |
| CC(=O)CCCC=N.N#N | 42.3 ± 2.1 | loss of nitrogen |
| C=CCCC(C)=O.[N-]=[N+]=N | 45.6 ± 0.7 |  |
| CC(=O)CCC/C=N/N=N | 58.9 ± 0.7 | [1,4] hydrogen shift |
| C=C(O)CCCCN=[N+]=[N-] | 69.7 ± 0.7 | [1,3] hydrogen shift |
| CC(O)(CCCC=[N-])[N+]#N | 69.7 ± 0.7 |  |